Calculated reaction energies (gas phase, no zero-point energy; products apart; closed-shell steps only; ±3 kJ/mol)

CC(=O)SC(C)(Cl)OC(C)C
1. C=C(Cl)OC(C)C.CC(O)=S; reaction energy 109 kJ/mol
2. CC(=O)OC(C)C.CC(=S)Cl; reaction energy 23 kJ/mol
3. C=CC.CC(=O)SC(C)(O)Cl; reaction energy 65 kJ/mol  (loss of propene)
4. CC(=O)Cl.CC(=O)SC(C)C; reaction energy -19 kJ/mol
5. C=C(O)SC(C)(Cl)OC(C)C; reaction energy 83 kJ/mol  ([1,3] hydrogen shift)
6. C=C(Cl)SC(C)=O.CC(C)O; reaction energy 96 kJ/mol

C#CC1=C[C@](N)([C@@](N)(F)Cl)O1
1. C#CC(=O)/C=C(/N)C(N)(F)Cl; reaction energy -107 kJ/mol  (ring opening)
2. C#CC1=CC(N)(C(=N)F)O1.Cl; reaction energy 48 kJ/mol  (loss of hydrogen chloride)
3. C#CC1=CC(N)(C(=N)Cl)O1.F; reaction energy 39 kJ/mol  (loss of hydrogen fluoride)
4. C#CC#C.NC(=O)C(N)(F)Cl; reaction energy 5 kJ/mol  (retro-[2+2] cycloaddition)
5. C#CC1C=C(N)O1.N=C(F)Cl; reaction energy 95 kJ/mol

N#CC1=COC(=C=C=C=O)C1
1. N#Cc1coc(C=C=C=O)c1; reaction energy -122 kJ/mol  ([1,3] hydrogen shift)

SNC1OCCCO1
1. OCCCO/C=N/S; reaction energy 12 kJ/mol
2. O=COCCCNS; reaction energy -36 kJ/mol
3. NC1(S)OCCCO1; reaction energy -47 kJ/mol
4. N=COCCCOS; reaction energy 50 kJ/mol
5. C=CCOC(O)NS; reaction energy 43 kJ/mol
6. C[C@H]1CO[C@H](NS)O1; reaction energy -13 kJ/mol
7. SN=C1OCCCO1.[H][H]; reaction energy 107 kJ/mol  (loss of hydrogen)